C[Si](C)(C)/C=C/O with 6 partners: lowest calculated barriers found (gas phase, no zero-point energy; relative to separate molecules; closed-shell steps only; ±3 kJ/mol)

ozone: C[Si](C)(C)[C@H]1OOO[C@@H]1O, barrier 8 kJ/mol, ΔE -233 kJ/mol
formic acid: C[Si](C)(C)CC(O)OC=O, barrier 98 kJ/mol, ΔE -67 kJ/mol
phenol: C[Si](C)(C)C[C@H](O)[C@@H]1C=CC=CC1=O, barrier 123 kJ/mol, ΔE -15 kJ/mol
phosphine: C[Si](C)(C)CC(O)P, barrier 182 kJ/mol, ΔE -73 kJ/mol
hydrazine: C[Si](C)(C)CC(O)NN, barrier 187 kJ/mol, ΔE -94 kJ/mol
trimethylphosphine: CP(C)CC(O)C[Si](C)(C)C, barrier 368 kJ/mol, ΔE -79 kJ/mol